Calculated reactions (electronic energies, gas phase; relative to separate molecules)

Start: NC(=O)N=O
1. N=C(O)N=O; barrier 53.7 ± 2.0 kcal/mol  ([1,3] hydrogen shift)

Start: C=Nc1cnoc1.O[C]C1=NS1
1. O[C][C@]12SN1CN=C1C=NO[C@@H]12; barrier 12.6 ± 0.9 kcal/mol  ([4+2] cycloaddition)